Calculated relative energies of isomers, kcal/mol (gas phase, no zero-point energy; best shapes found; ±0.6 kcal/mol)

| isomer | energy |
|---|---|
| C#CCC(CC=O)c1ccc(OC)cc1 | 0.0 |
| C=C=CC1C=C(OC)C=C/C1=C\CC=O | 29.1 |
| COC1=C[C@@H]2C=C=C[C@@H](CC=O)[C@H]2C=C1 | 43.5 |